Addition, calculated (electronic energies, gas phase; relative to separate molecules; closed-shell steps only)

reaction energy, barrier in kcal/mol
O=C/C=C\Cc1ccccc1.O=[O+][O-]>>O=C(/C=C\Cc1ccccc1)OOO  -64.9 ± 0.8  14.0 ± 2.1
C#C/C=C/C=O.F>>C=C=CC(F)C=O  -5.7 ± 0.5  58.5 ± 0.6
O=C/C=C/C=O.c1c[nH]cn1>>O=CC(/C=C\[O-])n1cc[nH+]c1  11.3 ± 0.8  16.6 ± 0.8
O=C/C=C\Cl.c1c[nH]cn1>>O/C=C\C(Cl)c1c[nH]cn1  -19.1 ± 0.7  39.0 ± 0.7
C=CC=C.CC(=O)N/C=C/C=O>>C=CCCOC(=C)N/C=C/C=O  10.5 ± 0.8  52.5 ± 0.8
F.O=C/C=C/C1CO1>>O/C=C\[C@@H](F)[C@@H]1CO1  -2.5 ± 0.6  22.2 ± 0.6
CC(=O)/C=C/C=O.CS>>CC(=O)C(/C=C\O)CS  -16.8 ± 0.6  43.9 ± 0.6
C=CC=C.CSCN>>C=CCCCSCN  -18.8 ± 0.6  84.2 ± 0.6
CS/C=C/C=O.c1ccoc1>>CS[C@@H](C=C=O)[C@@H]1CC=CO1  -1.6 ± 0.8  53.5 ± 0.8
Br.O=C/C=C/c1ccncc1>>O=CCC(Br)c1ccncc1  -14.4 ± 0.8  36.2 ± 0.8